Computed reactions, easiest found (electronic energies, gas phase; relative to separate molecules; closed-shell steps only; machine-learned potential, ±0.02 eV)

Reactant: N[C@@H]1NO[C@H]2CCN12
Product: [NH3+][C@@H]1[N-]O[C@H]2CCN12
Barrier: 2.29 eV
Reaction energy: 2.14 eV

Reactant: N[C@@H]1NO[C@H]2CCN12
Product: N=CNOC1CCN1
Barrier: 2.36 eV
Reaction energy: 0.30 eV

Reactant: N[C@@H]1NO[C@H]2CCN12
Product: N=CN1CCC1ON
Barrier: 2.40 eV
Reaction energy: 0.08 eV

Reactant: N[C@@H]1NO[C@H]2CCN12
Product: NC(NO)N1C=CC1
Barrier: 2.89 eV
Reaction energy: 0.87 eV

Reactant: N[C@@H]1NO[C@H]2CCN12
Product: C=CONC(N)N=C
Barrier: 3.12 eV
Reaction energy: 0.46 eV

Reactant: NC1=COCC1.O=CC1CCC1
Product: N=C1CCO[C@@H]1[C@H](O)C1CCC1
Barrier: 0.92 eV
Reaction energy: -1.03 eV